Loss of carbon monoxide: 6 computed examples (gas phase, no zero-point energy; products apart; closed-shell steps only)

barrier, reaction energy in kJ/mol
C[C@]12N[C@H]1OC2=O → CC(=N)C=O.[C-]#[O+]: 176 ± 2, -79 ± 2
NCC(=O)C(O)C=O → NC/C(O)=C/O.[C-]#[O+]: 244 ± 2, +30 ± 2
N[C@]1(CF)CO[C@H]1C(=O)F → N[C@]1(CF)CO[C@@H]1F.[C-]#[O+]: 296 ± 3, +32 ± 3
O=C=C(O)C1CC1 → CCC=C=O.[C-]#[O+]: 259 ± 2, -105 ± 1
CC(O)=C=C(F)N(C)C=O → C/N=C(F)/C=C(/C)O.[C-]#[O+]: 168 ± 3, -78 ± 3
CC[C@](F)(C(=O)Cl)[C@@H](C)F → CC[C@](F)(Cl)[C@@H](C)F.[C-]#[O+]: 331 ± 3, +23 ± 3